Hydrogen shift, carried by another molecule: 6 computed examples (gas phase, electronic energies; relative to separate molecules; closed-shell steps only; from a machine-learned potential, ±0.6 kcal/mol)

barrier in kcal/mol
CN.CS(=O)CC=C=O>>CN.CS(=O)CC#CO  31
CN.CN(C)CC=C=O>>CN.CN(C)CC#CO  35
N.O=C=CCC1CC1>>N.OC#CCC1CC1  45
C#[N+][O-].C=CCC=C=O>>C=CCC=C=O.[C-]#[N+]O  61
CS.O=C=CCC1CO1>>CS.OC#CCC1CO1  65
CC=C=O.S>>CC#CO.S  77